Isomers by computed energy, eV (gas phase, no zero-point energy; best shapes found)

isomer,energy
C#C/N=C(/Br)N=C=N,0.00
BrC1=NC2=CNC2=N1,0.71 ± 0.03
BrC1=NC2=C(N=C2)N1,0.84 ± 0.03
N=CC1=C=NC(Br)=N1,1.33 ± 0.09

isomer,energy
CC1=C(N)[C@@H](C)[C@@H](O)O1,0.00
C=C1O[C@@H](O)[C@H](C)[C@@H]1N,0.02 ± 0.03
CC(=O)C(N)C/C=C/O,0.25 ± 0.03
C=CC(O)O/C(C)=C/N,1.05 ± 0.03

isomer,energy
C=NC[C@@H]1CSCO[C@@H]1C,0.00
C=C1OCSCC1CNC,0.27 ± 0.03
CN1C[C@@H]2CSCO[C@]21C,0.76 ± 0.03
C=C(CNC)C(=C)OCS,0.98 ± 0.03
C=C=C(CNC)CSCO,1.38 ± 0.03

isomer,energy
C=C=C1C/C1=N/O,0.00
C=C=C1C/C1=N\O,0.01 ± 0.03
C=C1[C]N(O)C1=C,0.31 ± 0.03
C=C1C2=C(C2)N1O,2.35 ± 0.03